Calculated start, saddle point and product (gas phase, electronic energies; ±0.6 kcal/mol)

C#CC(C)(CN)COC → C=C=C(C)COC.C=N

22
reactant, positions in Å
C 1.516 1.701 -1.709
C 0.842 0.813 -1.250
C 0.035 -0.290 -0.718
C -0.830 -0.876 -1.840
C 0.961 -1.408 -0.173
N 2.048 -1.017 0.703
C -0.915 0.220 0.363
O -0.206 0.694 1.484
C -1.082 1.173 2.479
H 2.099 2.492 -2.113
H -1.377 -1.746 -1.473
H -1.547 -0.142 -2.205
H -0.204 -1.185 -2.675
H 1.385 -1.934 -1.030
H 0.322 -2.121 0.356
H 1.679 -0.441 1.448
H 2.694 -0.431 0.190
H -1.544 1.019 -0.048
H -1.571 -0.609 0.662
H -0.472 1.515 3.309
H -1.754 0.383 2.824
H -1.681 2.007 2.103

22
transition state, 49.7 kcal/mol above the reactant
C 2.016 1.197 -1.062
C 0.812 0.825 -1.173
C -0.186 -0.056 -0.880
C -0.770 -0.936 -1.957
C 1.196 -1.419 0.078
N 2.350 -0.869 0.439
C -1.152 0.283 0.229
O -0.459 0.776 1.348
C -1.344 1.169 2.370
H 2.625 2.031 -1.353
H -1.076 -1.896 -1.537
H -1.653 -0.476 -2.405
H -0.043 -1.116 -2.745
H 1.214 -2.063 -0.793
H 0.428 -1.608 0.819
H 2.241 -0.418 1.345
H 2.505 0.163 -0.357
H -1.885 1.026 -0.117
H -1.712 -0.623 0.497
H -0.743 1.544 3.193
H -1.947 0.325 2.719
H -2.016 1.961 2.025

22
product, 18.0 kcal/mol relative to the reactant
C 2.214 1.039 -1.234
C 0.941 0.736 -1.256
C -0.328 0.418 -1.276
C -1.056 0.043 -2.537
C 1.311 -2.124 1.407
N 2.186 -1.205 1.354
C -1.156 0.400 -0.024
O -0.366 0.667 1.107
C -1.130 0.635 2.291
H 2.546 2.061 -1.359
H -1.440 -0.976 -2.470
H -1.909 0.705 -2.699
H -0.398 0.109 -3.400
H 1.626 -3.151 1.564
H 0.240 -1.941 1.300
H 1.719 -0.311 1.194
H 2.963 0.276 -1.073
H -1.964 1.140 -0.107
H -1.636 -0.586 0.072
H -0.457 0.854 3.115
H -1.578 -0.352 2.445
H -1.929 1.381 2.267

Bond lengths, start to saddle to product (Å; atoms in order): C3–C5 1.55, 2.16, 4.04; N6–H17 1.01, 1.31, 2.95; C1–H17 3.09, 1.34, 1.08